Computed reactant, transition state and product (gas phase, no zero-point energy; ±2 kJ/mol)

C/N=C(\C)S(C)=O → C=S.CNC(C)=O

Reactant (Å):
C 1.1 -0.3 -1.2
C 0.2 0.3 -0.2
N -1.1 0.5 -0.3
C -1.8 0.1 -1.4
S 1.0 1.0 1.3
C 0.1 0.0 2.5
O 2.4 0.6 1.2
H 0.7 -1.3 -1.4
H 1.1 0.2 -2.1
H 2.1 -0.4 -0.8
H -1.6 0.7 -2.3
H -2.9 0.1 -1.2
H -1.5 -1.0 -1.7
H 0.5 0.3 3.4
H 0.4 -1.0 2.3
H -0.9 0.2 2.3

Transition state (Å), 188 kJ/mol above it:
C 1.1 0.6 -1.4
C 0.4 0.4 -0.1
N -0.8 -0.0 -0.1
C -1.5 -0.9 -1.1
S 1.2 0.7 1.5
C 0.1 0.5 2.6
O 1.8 -0.6 0.9
H 1.2 -0.3 -1.9
H 0.5 1.3 -2.0
H 2.1 1.0 -1.2
H -1.4 -0.4 -2.0
H -2.5 -1.0 -0.8
H -1.0 -1.9 -1.1
H 0.2 1.1 3.5
H -0.4 -0.5 2.8
H -1.2 0.0 0.9

Product (Å), at -57 kJ/mol:
C 1.1 0.2 -1.2
C 0.7 -0.8 -0.1
N -0.6 -1.3 -0.3
C -1.4 -1.2 -1.4
S 1.3 2.0 2.0
C 0.1 2.2 3.0
O 1.4 -1.0 0.8
H 1.1 -0.3 -2.2
H 0.4 1.0 -1.3
H 2.1 0.6 -1.0
H -1.6 -0.2 -1.7
H -2.3 -1.8 -1.2
H -0.9 -1.7 -2.3
H 0.2 2.1 4.1
H -0.9 2.4 2.6
H -0.8 -2.0 0.4

Bond lengths, start to saddle to product (Å; atoms in order): C2–S5 1.83, 1.79, 3.51; S5–O7 1.48, 1.57, 3.18; C6–H16 1.09, 2.25, 4.97; C2–O7 2.68, 1.97, 1.22; N3–H16 2.63, 1.02, 1.01